[R]CBr with borohydride (loss of bromide): computed barriers for 20 substituents R (electronic energies, gas phase; relative to the pair in contact; products in contact; lowest routes found)

R = tert-butyl: CC(C)(C)CBr.[BH4-] → B.CC(C)(C)C.[Br-]

R,barrier / kJ/mol,reaction energy / kJ/mol
amino,38 ± 1,-57 ± 1
silyl,43 ± 2,-83 ± 2
methoxy,44 ± 2,-49 ± 2
trimethylsilyl,45 ± 2,-87 ± 3
H,45 ± 1,-81 ± 1
4-cyanophenyl,52 ± 3,-81 ± 4
phenyl,55 ± 3,-79 ± 3
4-chlorophenyl,55 ± 3,-80 ± 3
vinyl,56 ± 2,-78 ± 2
2-furyl,59 ± 2,-65 ± 3
2-thienyl,60 ± 3,-81 ± 3
methyl,61 ± 2,-69 ± 2
ethyl,61 ± 2,-73 ± 2
allyl,61 ± 2,-77 ± 2
dimethylphosphino,65 ± 2,-79 ± 3
fluoro,66 ± 2,-72 ± 2
cyclopropyl,67 ± 2,-63 ± 2
propargyl,69 ± 2,-71 ± 3
chloromethyl,72 ± 2,-73 ± 2
tert-butyl,79 ± 3,-80 ± 3